Calculated relative energies of isomers, kcal/mol (electronic energies, gas phase; best shapes found; from a machine-learned potential, ±0.6 kcal/mol)

isomer,energy
O=C1C[C@@H]2C[C@@H](S)[C@@H]2O1,0.0
C=C(S)/C=C/CC(=O)O,1.3
CC(C=C=S)CC(=O)O,3.1
O=C(O)CC1CC(=S)C1,3.4
O=C1C[C@H]2C[C@](S)(C2)O1,3.5
C=C(S)/C=C\CC(=O)O,4.5
O=C(O)CC1C=C(S)C1,9.0

---

isomer,energy
N#CCC1CC(=O)C1,0.0
CC(C=C=O)CC#N,0.5
C=C(O)/C=C/CC#N,3.9
N#CCC1C=C(O)C1,12.8
O=C1C[C@@H]2C[C]N[C@H]12,38.8
N=C=CC1C=C(O)C1,40.2

---

isomer,energy
CCC(C)(NC)SN,0.0
CCC(CSN)NC,3.9
CCC(C)(NC)[NH2+][S-],13.8

---

isomer,energy
C=C(S)/C=C/c1ccco1,0.0
S=C1CC(c2ccco2)C1,6.2
CC(C=C=S)c1ccco1,7.6
SC1=CC(c2ccco2)C1,12.7